COP(=O)(OC)OC with 6 partners: lowest computed barriers found (electronic energies, gas phase; reactants and products apart; closed-shell steps only)

| partner | products | barrier (kcal/mol) | reaction energy (kcal/mol) |
|---|---|---|---|
| hydrogen sulfide | COP(O)(S)(OC)OC | 30 ± 1 | 23 ± 1 |
| 1,3-butadiene | C=CC(C)COP(=O)(OC)OC | 59 ± 2 | -24 ± 1 |
| phosphine | COP(O)(P)(OC)OC | 47 ± 1 | 31 ± 1 |
| hydrogen fluoride | COP(O)(F)(OC)OC | 14 ± 1 | 1 ± 1 |
| formonitrile oxide | C#N.COP(=O)(OC)[O+](C)[O-] | 67 ± 1 | 55 ± 1 |
| nitrone | C=NC.COOP(=O)(OC)OC | 65 ± 1 | 32 ± 1 |